Dissociation: 5 computed examples (electronic energies, gas phase; products in contact; closed-shell steps only)

barrier, reaction energy in kcal/mol
CC1=C(OC(F)=S)OC1 | CC1=C([O-])OC1.FC#[S+] | 54.6 ± 2.1 | 51.3 ± 2.1
C#CC/N=C(/CC1CC1)OC | C#CC[N+]#CCC1CC1.C[O-] | 83.2 ± 0.8 | 75.3 ± 0.8
NCC1(Br)NNCO1 | NCC1=[NH+]NCO1.[Br-] | 12.8 ± 0.6 | 5.2 ± 0.6
C/N=N\N1CNC=C1C | CC1=NC[NH+]=C1.CN=[N-] | 11.4 ± 2.1 | 7.7 ± 2.1
C[C@@H]1CN[C@@](C)(Cl)[Si@@H]1CN | CC1=[NH+]C[C@@H](C)[Si@H]1CN.[Cl-] | 15.5 ± 0.7 | 4.3 ± 0.7